Isomers by computed energy, eV (electronic energies, gas phase; best shapes found; from a machine-learned potential, ±0.03 eV)

isomer,energy
CNC1=CCN(C)CC1,0.00
C=CC(C/C=N/C)NC,0.68
C=CC(C/C=N\C)NC,0.88
C=CC(CCN=C)NC,0.90

isomer,energy
C/C=C(\C#N)CCC,0.00
CC1CCCC1=C=N,0.63
CCCC1=CCC1=N,1.10
C=CC(=C=N)CCC,1.22
C=CC1(CCC)C=N1,2.02

isomer,energy
NCCC1[SiH2]C1=O,0.00
O=C1[NH2+]CCC1[SiH2-],0.24
NC/C=C/C(O)=[SiH2],0.27

isomer,energy
C/C=C1/C=CN1C(F)=C=O,0.00
C=CC1=NCC1OC#CF,1.44
C/C=C1\N=CC1OC#CF,1.62
CC=C=N/C=C/OC#CF,1.65